Computed reactions and their energies (electronic energies, gas phase; products apart, ions in contact; closed-shell steps only; machine-learned potential)

# C=C1[C@@H](C)O[C@@]1(N)ON
1. C=C(C(=N)ON)C(C)O; reaction energy -16 ± 1 kcal/mol
2. CC(=O)/C(C)=C(/N)ON; reaction energy -22 ± 1 kcal/mol
# C/C(N)=C(/O)C(Br)CCC#N
1. CC(=[NH2+])/C(O)=C/CCC#N.[Br-]; reaction energy 0 ± 1 kcal/mol  (dissociation)
2. CC(N)=C=C(Br)CCC#N.O; reaction energy 28 ± 1 kcal/mol  (loss of water)
3. C/C(N)=C(/O)[C@@H](Br)C[C@H]1C=N1; reaction energy 45 ± 1 kcal/mol
# C=C=CON1CC1
1. C1=NC1.C=CC=O; reaction energy -33 ± 1 kcal/mol
2. C=C(C=O)N1CC1; reaction energy -63 ± 1 kcal/mol  ([1,3] shift of a group)
3. C=NCC(=C)C=O; reaction energy -76 ± 1 kcal/mol
# C=C1C[C@@]2(NC)[C@H](C)[C@@H]12
1. C=C=CC(C)C(=C)NC; reaction energy -5 ± 1 kcal/mol
2. C=C1CC(C)=C(NC)C1; reaction energy -34 ± 1 kcal/mol
3. C/N=C1\CC(C)=CC1C; reaction energy -40 ± 1 kcal/mol
4. C=C1C/C(=N\C)C(C)C1; reaction energy -37 ± 1 kcal/mol
5. C=C1C/C(=N/C)C1CC; reaction energy -14 ± 1 kcal/mol
6. C=C(C)[C@H]1/C(=N\C)[C@@H]1C; reaction energy -2 ± 1 kcal/mol
7. C=C(C)[C@H]1/C(=N/C)[C@@H]1C; reaction energy -2 ± 1 kcal/mol
# CCO/C=C(/[SiH3])CO
1. C=C.O=CC([SiH3])CO; reaction energy 10 ± 1 kcal/mol  (loss of ethylene)
2. C=O.CCO/C=C\[SiH3]; reaction energy 20 ± 1 kcal/mol  (loss of formaldehyde)
# C/C=N/C(=C/N)CCC
1. C/C=N/C(C=N)CCC; reaction energy 0 ± 1 kcal/mol  ([1,3] hydrogen shift)
2. C=C(C=N)/N=C/C.CC; reaction energy 20 ± 1 kcal/mol  (loss of ethane)
3. C[C@@H]1C/C(=C\N)N[C@@H]1C; reaction energy -10 ± 1 kcal/mol
# C[BH2-][S+]=C=NCSC
1. CBS/C=N/CSC; reaction energy -27 ± 1 kcal/mol  ([1,3] hydrogen shift)
2. C=N/C=[S+]/[BH2-]C.C=S; reaction energy 40 ± 1 kcal/mol
# C=N[C@@]12C[C@]1(C)O2
1. C=N[C]CC(C)=O; reaction energy -26 ± 1 kcal/mol
2. C=NC(=O)C(=C)C; reaction energy -59 ± 1 kcal/mol
# CP1N=CC12OC2=O
1. C/P=N\C=C1\OC1=O; reaction energy 11 ± 1 kcal/mol  (ring opening)
2. CP1OC(=O)C12C=N2; reaction energy -12 ± 1 kcal/mol
3. CP1N2[C]C21C(=O)O; reaction energy 31 ± 1 kcal/mol
# CN(CO)OC=N
1. C=NCO.NC=O; reaction energy -27 ± 1 kcal/mol
2. C/N=C\O.NC=O; reaction energy -38 ± 1 kcal/mol
3. C/N=C/O.NC=O; reaction energy -42 ± 1 kcal/mol
4. CN1COC(N)O1; reaction energy -2 ± 1 kcal/mol
5. CN(CO)NC=O; reaction energy -22 ± 1 kcal/mol  ([1,3] shift of a group)
6. C=NCO.N=CO; reaction energy -17 ± 1 kcal/mol
7. CN(O)COC=N; reaction energy 2 ± 1 kcal/mol
# FC1=CC=CC1
1. FC1=CCC=C1; reaction energy -1 ± 1 kcal/mol  ([1,5] hydrogen shift)
2. FC1C=CC=C1; reaction energy 4 ± 1 kcal/mol  ([1,5] hydrogen shift)
3. C1=CC=CC=1.F; reaction energy 80 ± 2 kcal/mol  (loss of hydrogen fluoride)
# C[C@@H]1[C@H](C)OCS[C@H]1C
1. CC[C@H](C)[C@H](C)OC=S; reaction energy 4 ± 1 kcal/mol